Computed reactions, easiest found (gas phase, no zero-point energy; relative to separate molecules; products apart, ions in contact; closed-shell steps only)

# C=C([C@@H](C)NO)[C@@H](C)OC=O

| product | reaction energy (kcal/mol) | barrier (kcal/mol) | kind |
|---|---|---|---|
| C/C=C(\C)C(C)NO.O=C=O | -19 ± 1 | 51 ± 1 | loss of carbon dioxide |
| C=C(C(C)=N)C(C)OC=O.O | -32 ± 1 | 58 ± 1 | loss of water |
| C=C([C@@H](C)O)[C@@H](C)NO.[C-]#[O+] | 11 ± 1 | 68 ± 1 | loss of carbon monoxide |
| CC(=O)[C@@H](CC=O)[C@@H](C)NO | -7 ± 1 | 71 ± 1 |  |
| C[C@@H](NO)[C@H]1CC(=O)O[C@@H]1C | -23 ± 1 | 84 ± 2 |  |
| C=C([C@@H](C)N(O)C=O)[C@@H](C)O | -2 ± 1 | 86 ± 1 |  |

# C/C(=C/O)C(C)(Cl)CN

| product | reaction energy (kcal/mol) | barrier (kcal/mol) | kind |
|---|---|---|---|
| C/C(C=O)=C(\C)CN.Cl | 11 ± 1 | 22 ± 1 | loss of hydrogen chloride |
| C/C(Cl)=C(\C)CO.C=N | 28 ± 1 | 62 ± 1 |  |
| C.C/C(C=O)=C(\Cl)CN | 12 ± 1 | 70 ± 1 | loss of methane |
| C.C/C(C=O)=C(/Cl)CN | 15 ± 1 | 74 ± 1 | loss of methane |

# N/N=C1/OCCCOO1

| product | reaction energy (kcal/mol) | barrier (kcal/mol) | kind |
|---|---|---|---|
| [NH2+]=NC(=O)OCCC[O-] | -13 ± 2 | 7 ± 1 | ring opening |

# ClCSc1cccnc1

| product | reaction energy (kcal/mol) | barrier (kcal/mol) | kind |
|---|---|---|---|
| Cl[C@@H]1S[C@@]12C=CCN=C2 | 27 ± 1 | 84 ± 1 |  |
| ClCSC1C=C=CN=C1 | 77 ± 1 | 115 ± 1 | [1,5] hydrogen shift |
| ClC1[SH+][C-]2C=CC1N=C2 | 88 ± 1 | 147 ± 1 |  |

# C[C@@H](C=O)O[C@](O)(S)CN

| product | reaction energy (kcal/mol) | barrier (kcal/mol) | kind |
|---|---|---|---|
| CC(C=O)OC(=S)CN.O | 9 ± 1 | 36 ± 1 | loss of water |
| CC(C=O)OC(=O)CN.S | -2 ± 1 | 37 ± 1 | loss of hydrogen sulfide |
| CC(C=O)O/C(O)=C/N.S | 23 ± 1 | 41 ± 1 | loss of hydrogen sulfide |
| CC(O)C=O.NCC(O)=S | 7 ± 1 | 42 ± 1 |  |
| C[C@@H]1O[C@](S)(CN)O[C@@H]1O | -7 ± 1 | 42 ± 1 |  |
| CC(O)C=O.NCC(=O)S | 5 ± 1 | 44 ± 1 |  |
| C=CC=O.NCC(O)(O)S | 18 ± 1 | 71 ± 1 |  |
| C/C(=C\O)OC(O)(S)CN | 11 ± 1 | 73 ± 1 | [1,3] hydrogen shift |

# CN[C@@H]1CC(=O)N[C@](C)(Br)O1

| product | reaction energy (kcal/mol) | barrier (kcal/mol) | kind |
|---|---|---|---|
| C/[NH+]=C/CC(=O)NC(C)=O.[Br-] | -1 ± 1 | 6 ± 1 | loss of bromide |
| CN[C@@H]1CC(O)=N[C@](C)(Br)O1 | 8 ± 1 | 45 ± 1 | [1,3] hydrogen shift |
| C=C(O)NC(C)(Br)O/C=N/C | 37 ± 1 | 58 ± 1 |  |
| CNC(O)CC(=O)/N=C(/C)Br | 18 ± 1 | 80 ± 1 |  |

# CN1C(=O)C1=S.O=N[C@@H]1O[C@@H]1Cl

| product | reaction energy (kcal/mol) | barrier (kcal/mol) | kind |
|---|---|---|---|
| CN1C(=S)[C@@]1(O)O/N=C1/O[C@@H]1Cl | -15 ± 1 | 38 ± 1 | addition |

# C=C=C1C=C(C(=C)F)O1

| product | reaction energy (kcal/mol) | barrier (kcal/mol) | kind |
|---|---|---|---|
| C=C=C=CC(=O)C(=C)F | -19 ± 1 | 23 ± 1 | ring opening |